Isomers, calculated energies in kcal/mol (gas phase, electronic energies; best shapes found; ±0.6 kcal/mol)

| isomer | energy |
|---|---|
| CCC(N)(C#N)CC | 0 |
| CCC(=N)C(=N)CC | 9 |
| CCC1(N)CCC1=N | 20 |
| CC[C-]([NH3+])CCC#N | 59 |

---

| isomer | energy |
|---|---|
| CPOC(F)CN | 0 |
| CPOCC(N)F | 0 |
| CPOC(N)CF | 3 |

---

| isomer | energy |
|---|---|
| C=C/C=C(/Cl)C#CCl | 0 |
| ClC1=C=C(Cl)CC=C1 | 0 |
| ClC1=CC(Cl)CC#C1 | 17 |

---

| isomer | energy |
|---|---|
| OC1=C(Br)C(=S)CC1 | 0 |
| CCC(=O)C(Br)=C=S | 22 |
| OC(=S)C(Br)=C1CC1 | 37 |
| S=C1OC2(CC2)C1Br | 40 |
| OC1(C(Br)=C=S)CC1 | 47 |
| SC1=C(Br)C2(CC2)O1 | 61 |

---

| isomer | energy |
|---|---|
| O=C(O)COC(P)NN=S | 0 |
| N#SOC(=O)COC(N)P | 7 |
| NC(P)OCC(=O)SN=O | 27 |
| NC(P)OCC(=O)ON=S | 29 |

---

| isomer | energy |
|---|---|
| C=NC(N)(O)F | 0 |
| CN([O-])C(=[NH2+])F | 43 |
| CN1OC1(N)F | 44 |